Loss of hydrogen fluoride: 10 computed examples (electronic energies, gas phase; closed-shell steps only; ±0.02 eV)

barrier in eV
CC[C@@](N)(F)[C@H](C)N | CC/C(N)=C(/C)N.F | 1.89
C=C=C(F)NC=C | C=C=C=NC=C.F | 2.20
CC1=C(F)C(F)C1 | CC1=C(F)C=C1.F | 3.48
COC(C)=C=CF | C#CC(=C)OC.F | 2.61
CC[C@@](N)(F)[C@H](C)N | C/C=C(\N)C(C)N.F | 1.74
CN/C=C(\CN)OC(O)F | CN/C=C(\CN)OC=O.F | 1.68
CCC(F)=C=C(C)P | CC=C=C=C(C)P.F | 2.90
CC(C)(C(=O)F)/C(O)=C/Cl | CC1(C)C(=O)O/C1=C\Cl.F | 2.12
C=C(S)C(C)F | C=C1SC1C.F | 2.13
C=C(O)CC(=O)F | C=C1CC(=O)O1.F | 2.13